Loss of hydrogen, calculated reaction energy (gas phase, electronic energies; products apart; closed-shell steps only)

(reaction energy; kcal/mol)
CCO[SiH2]O → CCO[SiH]=O.[H][H]: 41.4 ± 0.4
NCC(O)CCl → N=CC(O)CCl.[H][H]: 33.0 ± 0.4
CCOC(=O)C(S)(CC)CN → CCOC(=O)C(S)(C=N)CC.[H][H]: 33.5 ± 0.8
C[BH2-]/[NH+]=C/S(C)(=O)=O → CB/N=C\S(C)(=O)=O.[H][H]: 2.6 ± 0.6
C/C(=C\S)N(C)C(C)F → C=C(C=S)N(C)C(C)F.[H][H]: 34.0 ± 0.6
CC(C)(N)/C(S)=C/N → CC(C)(N)C(=S)C=N.[H][H]: 34.6 ± 0.6
C[SiH](ON)OC(N)=C=O → C[Si]1(OC(N)=C=O)NO1.[H][H]: 30.7 ± 0.6
[BH3-][SH+]CBr → BSCBr.[H][H]: -2.6 ± 0.3
OC[SiH2]O → O[SiH]1CO1.[H][H]: 16.7 ± 0.3
CC(=O)[SiH](N)O → CC(=O)[Si](N)=O.[H][H]: 39.2 ± 0.4
N[C@@H]1COC[C@@H](N)N1 → N=C1COCC(N)N1.[H][H]: 21.2 ± 0.6
NCC(O)CCl → NCC(=O)CCl.[H][H]: 26.9 ± 0.4